Calculated reaction energies (electronic energies, gas phase; products apart; closed-shell steps only; ±0.6 kcal/mol)

Reactions of NP(/C=C/[SiH3])C(=O)CCl
→ NP1CC([SiH3])O/C1=C\Cl: ΔE = 1.6 kcal/mol
→ NP1[C@H](C[SiH3])C(=O)[C@@H]1Cl: ΔE = -9.3 kcal/mol
→ NP1C(=O)[C@@H](Cl)[C@H]1C[SiH3]: ΔE = -2.7 kcal/mol
→ N/P=C\C=[SiH2].O=CCCl: ΔE = 41.2 kcal/mol
→ N/P=C\C[SiH3].O=C=CCl: ΔE = 33.7 kcal/mol
Reactions of CC[C@@H]1S[C@@](C)(CC)C[C@H]1F
→ C/C=C/[C@H](F)C[C@@](C)(S)CC: ΔE = 20.0 kcal/mol
Reactions of CC/C(C)=C(/N)S
→ CC/C(C)=C(/[NH3+])[S-]: ΔE = 21.1 kcal/mol
→ CCC(C)C(N)=S: ΔE = -16.8 kcal/mol
→ C/C=C(/C)C(N)=S.[H][H]: ΔE = 18.1 kcal/mol
→ CCC(C)=C=N.S: ΔE = 26.5 kcal/mol
→ C.C=C(C)C(N)=S: ΔE = 2.8 kcal/mol
→ C=C(CC)C(=N)S.[H][H]: ΔE = 29.7 kcal/mol
Reactions of C=C[SiH](C)CSCC
→ CC[C@@H]1CSC[Si@H]1C: ΔE = -18.4 kcal/mol
→ C=C[SiH](CC)SCC: ΔE = -14.2 kcal/mol
→ C=C[Si]1(C)CS1.CC: ΔE = -0.3 kcal/mol
→ C=C[SiH](C)CC.C=S: ΔE = 27.5 kcal/mol
→ C[C@@H]1SC[Si@H](C)[C@H]1C: ΔE = -20.0 kcal/mol
→ C[SiH]1CCCCSC1: ΔE = -17.6 kcal/mol